Calculated reactions, lowest barriers found (gas phase, no zero-point energy; products apart; closed-shell steps only; ±3 kJ/mol)

reaction, reaction energy, barrier (kJ/mol)
CCNCN(C)CC#N>>CCN1CN(C)CC1=N  -36  261
CCNCN(C)CC#N>>C=C=N.C=NCNCC  174  297